Easiest reactions found, calculated (electronic energies, gas phase; products apart; closed-shell steps only; ±0.6 kcal/mol)

**C#COC(=O)C(F)N=C**

| product | barrier (kcal/mol) | reaction energy (kcal/mol) | kind |
|---|---|---|---|
| O=C=CC/N=C\F.[C-]#[O+] | 48.6 | -32.6 | loss of carbon monoxide |
| C=C=O.C=NC(F)=C=O | 53.5 | 6.2 | loss of ketene |
| C#COC1OCN=C1F | 68.4 | 0.9 |  |
| C#CO/C(O)=C(\F)N=C | 76.2 | 18.7 | [1,3] hydrogen shift |

**C/C(=N/[SiH3])C(O)O[SiH3]**

| product | barrier (kcal/mol) | reaction energy (kcal/mol) | kind |
|---|---|---|---|
| CC1=N[SiH2]OC1O[SiH3].[H][H] | 37.3 | -15.7 | loss of hydrogen |
| C/C(C=O)=N/[SiH3].O[SiH3] | 47.3 | 11.9 |  |
| C/C=N/[SiH3].O=CO[SiH3] | 86.3 | 2.3 |  |

**C/C=C/N=C1/NCC1C**

| product | barrier (kcal/mol) | reaction energy (kcal/mol) | kind |
|---|---|---|---|
| C/C=C/NC1=NCC1C | 58.8 | 1.7 | [1,3] hydrogen shift |
| CC/C=N/C1=C(C)CN1 | 70.3 | 10.8 | [1,5] hydrogen shift |

**CC(=C(O)O)C(C)CO**

| product | barrier (kcal/mol) | reaction energy (kcal/mol) | kind |
|---|---|---|---|
| CC(=C=O)C(C)CO.O | 52.1 | 15.3 | loss of water |
| C[C@H](C(=O)O)[C@@H](C)CO | 57.1 | -20.4 | [1,3] hydrogen shift |
| C[C@@H](CO)[C@@H](C)C(=O)O | 57.6 | -21.7 | [1,3] hydrogen shift |
| C/C=C(/C)C(=O)O.CO | 65.1 | 2.7 | loss of methanol |
| C.C/C(=C\CO)C(=O)O | 67.0 | -1.7 | loss of methane |
| C=O.CCC(C)=C(O)O | 94.4 | 23.7 | loss of formaldehyde |

**CO[C@@H]1CN[C@@]1(C)F**

| product | barrier (kcal/mol) | reaction energy (kcal/mol) | kind |
|---|---|---|---|
| C=C1NCC1OC.F | 43.9 | 21.8 | loss of hydrogen fluoride |
| COC1CN=C1C.F | 44.5 | 15.7 | loss of hydrogen fluoride |
| COC1=C(C)NC1.F | 46.8 | 24.7 | loss of hydrogen fluoride |
| C=C(F)C(CN)OC | 72.7 | 2.7 |  |
| C=COC.CC(=N)F | 79.0 | 5.6 | retro-[2+2] cycloaddition |
| CC1(F)C=CN1.CO | 87.1 | 26.2 | loss of methanol |

**CC1(O)C=CNCP1**

| product | barrier (kcal/mol) | reaction energy (kcal/mol) | kind |
|---|---|---|---|
| CC1=PCNC=C1.O | 50.0 | 4.2 | loss of water |
| CC1([O-])CC=[NH+]CP1 | 53.2 | 40.4 | [1,3] hydrogen shift |
| CC1=CC=NCP1.O | 56.9 | 7.0 | loss of water |
| C=N/C=C\C(C)(O)P | 65.7 | 18.7 |  |
| C[C@@]12O[C@@H]1CNCP2 | 77.1 | 15.8 |  |
| C.OC1=CC=NCP1 | 78.8 | 12.6 | loss of methane |
| CC1=C=CNCP1.O | 81.0 | 44.1 | loss of water |